Calculated reaction path (gas phase, no zero-point energy; ±0.8 kcal/mol)

CC(C)(N)C#CC1(C)CCO1 → C=C(C)C#CC(C)(C)N.C=O (retro-[2+2] cycloaddition)

Reactant (Å):
C 0.432 2.828 0.657
C 0.206 2.021 -0.620
C -1.102 2.459 -1.290
N 1.381 2.211 -1.482
C 0.115 0.589 -0.293
C -0.003 -0.583 -0.029
C -0.121 -2.004 0.306
C 0.112 -2.883 -0.900
C 0.607 -2.384 1.616
C -0.791 -2.366 2.235
O -1.405 -2.287 0.928
H 0.516 3.887 0.409
H -0.401 2.698 1.345
H 1.352 2.508 1.141
H -1.954 2.289 -0.633
H -1.050 3.522 -1.528
H -1.261 1.900 -2.211
H 1.280 1.657 -2.324
H 1.421 3.183 -1.772
H -0.629 -2.662 -1.666
H 1.104 -2.700 -1.310
H 0.025 -3.929 -0.613
H 1.330 -1.668 1.991
H 1.045 -3.378 1.563
H -1.114 -3.254 2.775
H -1.005 -1.474 2.822

Transition state (Å), 53.7 kcal/mol above it:
C 0.371 2.876 0.784
C 0.201 2.097 -0.517
C -1.155 2.427 -1.155
N 1.339 2.429 -1.388
C 0.260 0.651 -0.260
C 0.292 -0.559 -0.115
C 0.339 -1.936 0.073
C 0.206 -2.877 -1.067
C 0.597 -2.481 1.427
C -0.827 -2.463 2.069
O -1.713 -2.892 1.132
H 0.357 3.946 0.569
H -0.438 2.652 1.476
H 1.322 2.627 1.248
H -1.977 2.158 -0.493
H -1.205 3.498 -1.359
H -1.275 1.885 -2.092
H 1.268 1.911 -2.256
H 1.293 3.412 -1.627
H -0.175 -2.387 -1.958
H 1.174 -3.333 -1.296
H -0.475 -3.674 -0.756
H 1.296 -1.878 2.003
H 0.954 -3.508 1.364
H -0.931 -3.003 3.022
H -1.007 -1.398 2.284

Product (Å), at 6.0 kcal/mol:
C 0.617 2.742 0.883
C 0.494 2.006 -0.450
C -0.848 2.342 -1.111
N 1.647 2.387 -1.276
C 0.563 0.555 -0.222
C 0.607 -0.639 -0.030
C 0.621 -2.059 0.166
C 0.018 -2.892 -0.929
C 1.133 -2.590 1.284
C -2.159 -2.010 1.709
O -2.828 -2.820 1.115
H 0.582 3.819 0.709
H -0.201 2.473 1.547
H 1.564 2.496 1.358
H -1.684 2.039 -0.480
H -0.912 3.418 -1.279
H -0.936 1.831 -2.068
H 1.629 1.874 -2.149
H 1.573 3.371 -1.510
H -1.031 -2.632 -1.072
H 0.536 -2.711 -1.871
H 0.081 -3.951 -0.684
H 1.565 -1.967 2.054
H 1.134 -3.661 1.431
H -1.786 -2.203 2.726
H -1.888 -1.042 1.262

Changing bonds at start, saddle and product (Å; atoms numbered as listed): C7-O11 1.46, 2.50, 3.66; C9-C10 1.53, 1.56, 3.37


CBO[C@@H]1COC(O)(O)[C@@H]1C → CBO[C@H](CO)[C@@H](C)C(=O)O

Reactant (Å):
C 1.137 0.202 3.652
B 0.367 -0.466 2.470
O 0.582 -0.021 1.212
C -0.096 -0.581 0.100
C 0.913 -1.117 -0.921
O 0.385 -0.813 -2.214
C -0.908 -0.261 -2.062
O -1.888 -1.238 -1.992
O -1.158 0.514 -3.182
C -0.878 0.451 -0.710
C -0.175 1.795 -0.793
H 0.427 0.630 4.365
H 1.821 0.984 3.330
H 1.699 -0.549 4.212
H -0.415 -1.362 2.634
H -0.762 -1.372 0.440
H 1.065 -2.192 -0.831
H 1.868 -0.605 -0.802
H -1.926 -1.656 -2.859
H -0.322 0.904 -3.447
H -1.894 0.569 -0.338
H -0.734 2.470 -1.436
H 0.836 1.692 -1.189
H -0.094 2.240 0.196

Transition state (Å), 37.0 kcal/mol above it:
C 1.079 0.103 3.652
B 0.392 -0.542 2.409
O 0.652 -0.043 1.178
C 0.043 -0.577 0.021
C 1.086 -0.938 -1.026
O 0.326 -1.164 -2.195
C -1.145 -0.118 -2.055
O -2.246 -0.870 -2.120
O -0.762 0.498 -3.141
C -0.893 0.432 -0.657
C -0.323 1.840 -0.705
H 0.320 0.514 4.321
H 1.778 0.895 3.392
H 1.605 -0.656 4.235
H -0.369 -1.465 2.498
H -0.528 -1.473 0.279
H 1.635 -1.839 -0.752
H 1.794 -0.116 -1.151
H -2.393 -1.057 -3.056
H 0.203 -0.229 -2.998
H -1.851 0.433 -0.138
H -1.001 2.500 -1.242
H 0.636 1.869 -1.220
H -0.182 2.216 0.305

Product (Å), at -6.5 kcal/mol:
C 0.656 -0.232 3.659
B 0.142 -0.720 2.270
O 0.541 -0.069 1.154
C 0.113 -0.480 -0.140
C 1.368 -0.760 -0.956
O 1.077 -1.373 -2.194
C -1.434 0.172 -1.984
O -2.507 -0.605 -1.761
O -1.046 0.437 -3.096
C -0.794 0.634 -0.698
C -0.069 1.956 -0.891
H -0.186 0.058 4.291
H 1.346 0.606 3.591
H 1.149 -1.052 4.185
H -0.601 -1.654 2.148
H -0.466 -1.402 -0.062
H 1.978 -1.464 -0.391
H 1.949 0.157 -1.077
H -2.821 -0.901 -2.625
H 0.739 -0.709 -2.801
H -1.598 0.744 0.030
H -0.780 2.751 -1.107
H 0.626 1.904 -1.726
H 0.477 2.214 0.013

Bond lengths, start to saddle to product (Å; atoms in order): O6-C7 1.41, 1.81, 2.96; O9-H20 0.96, 1.22, 2.14; O6-H20 2.23, 1.24, 0.96


O=C1N[C@@H](O)[C@@H]1B(O)O → OB1O[C@]2(O)N[C@@H](O)[C@H]12

Reactant (Å):
O 1.449 -0.878 1.839
C 0.433 -0.622 1.240
N -0.725 -1.314 1.015
C -1.242 -0.351 0.033
C 0.001 0.514 0.319
O -2.432 0.282 0.388
B 1.077 0.832 -0.793
O 2.397 0.659 -0.528
O 0.676 1.274 -2.013
H -0.957 -2.275 1.209
H -1.302 -0.766 -0.973
H -0.277 1.413 0.870
H -3.172 -0.205 0.024
H 2.540 0.263 0.342
H 1.423 1.434 -2.595

Transition state (Å), 49.6 kcal/mol above it:
O 1.501 -0.474 1.846
C 0.527 -0.350 0.976
N -0.435 -1.240 0.820
C -1.251 -0.342 -0.036
C -0.176 0.750 0.216
O -2.498 -0.035 0.481
B 0.959 0.814 -0.918
O 1.833 -0.135 -0.639
O 0.914 1.701 -1.968
H -0.394 -2.242 0.928
H -1.309 -0.711 -1.059
H -0.550 1.603 0.774
H -3.161 -0.598 0.077
H 2.258 -0.042 1.421
H 1.671 1.559 -2.542

Product (Å), at 34.5 kcal/mol:
O 1.280 -0.560 1.827
C 0.587 -0.384 0.664
N -0.494 -1.289 0.487
C -1.340 -0.282 -0.158
C -0.278 0.810 0.171
O -2.597 -0.154 0.429
B 0.857 0.849 -0.915
O 1.530 -0.275 -0.466
O 1.169 1.616 -1.975
H -0.324 -2.187 0.056
H -1.527 -0.442 -1.219
H -0.595 1.626 0.807
H -2.468 -0.244 1.379
H 2.137 -0.139 1.724
H 1.956 1.314 -2.434

Bond lengths, start to saddle to product (Å; atoms in order): O8-H14 0.97, 2.11, 2.28; O1-H14 2.18, 0.97, 0.96; C2-O8 2.94, 2.09, 1.48